Calculated barriers (gas phase, no zero-point energy; relative to separate molecules; machine-learned potential, ±0.03 eV)

From CN(C)/C=C/CCO.O=CO
1. CN(C)C(/C=C/CO)OCO; barrier 2.14 eV  (addition)

From C=CC/C=C\N(C)C.O=CO
1. CN(C)/C=C\CCCOC=O; barrier 1.76 eV  (addition)